Lowest calculated barriers found (gas phase, no zero-point energy; reactants and products apart; closed-shell steps only)

reactant: C/C=C(\S)C(C)C=S
product: C[C@H]1C(=S)[C@H](C)C1S
reaction energy: -0.04 ± 0.02 eV
barrier: 1.28 ± 0.03 eV

reactant: C/C=C(\S)C(C)C=S
product: C[C@H]1CS[C@@H](C)C1=S
reaction energy: -0.88 ± 0.02 eV
barrier: 1.74 ± 0.09 eV

reactant: C/C=C(\S)C(C)C=S
product: C=C[C@@]1(S)[C@@H](C)[C@H]1S
reaction energy: 0.49 ± 0.02 eV
barrier: 1.83 ± 0.03 eV

reactant: C/C=C(\S)C(C)C=S
product: CC1=C(S)C(C)SC1
reaction energy: -0.90 ± 0.02 eV
barrier: 1.97 ± 0.02 eV

reactant: C/C=C(\S)C(C)C=S
product: C[C@H]1C=C(S)[C@@H](C)S1
reaction energy: -0.80 ± 0.02 eV
barrier: 2.39 ± 0.02 eV

reactant: C/C=C(\S)C(C)C=S
product: C/C=C(S)/C(C)=C/S
reaction energy: -0.11 ± 0.02 eV
barrier: 2.72 ± 0.02 eV

reactant: C/C=C(\S)C(C)C=S
product: C/C=C\S.CC#CS
reaction energy: 1.64 ± 0.02 eV
barrier: 2.73 ± 0.02 eV

reactant: CS[C@]1([C@@H](O)[SiH3])CC[C@H]1N
product: CS[C@@H]1CC[C@H]1N.O=C[SiH3]
reaction energy: 1.02 ± 0.03 eV
barrier: 3.64 ± 0.03 eV

reactant: C=C(C=N)NC.CN1PC1=C=S
product: CNC1(C=N)CC([S-])=C2P[N+]21C
reaction energy: -0.33 ± 0.04 eV
barrier: 0.68 ± 0.04 eV

reactant: C=C=C(CCC)N=O
product: C#C/C(CCC)=[NH+]/[O-]
reaction energy: -0.23 ± 0.02 eV
barrier: 2.31 ± 0.04 eV

reactant: C=C(C)OCC(C)(O)S
product: CC1(O)COC(C)(C)S1
reaction energy: -0.75 ± 0.03 eV
barrier: 1.59 ± 0.03 eV

reactant: C=C(C)OCC(C)(O)S
product: C=C(C)OCC(C)=S.O
reaction energy: 0.59 ± 0.03 eV
barrier: 1.77 ± 0.03 eV

reactant: C=C(C)OCC(C)(O)S
product: CC1(S)COC(C)(C)O1
reaction energy: -0.58 ± 0.03 eV
barrier: 2.06 ± 0.03 eV

reactant: C=C(C)OCC(C)(O)S
product: C=C(C)OCC(C)=O.S
reaction energy: 0.47 ± 0.03 eV
barrier: 2.15 ± 0.03 eV

reactant: C=C(C)OCC(C)(O)S
product: C=C(C)O/C=C(\C)O.S
reaction energy: 1.01 ± 0.03 eV
barrier: 2.73 ± 0.03 eV

reactant: C=C(C)OCC(C)(O)S
product: C[C@H]1CS[C@](C)(O)CO1
reaction energy: -0.56 ± 0.03 eV
barrier: 2.82 ± 0.09 eV

reactant: C=C(C)OCC(C)(O)S
product: C=C(C)O/C=C(\C)S.O
reaction energy: 0.64 ± 0.03 eV
barrier: 3.38 ± 0.03 eV

reactant: C=C(C)OCC(C)(O)S
product: C=C(C)OC.CC(O)=S
reaction energy: 0.44 ± 0.03 eV
barrier: 3.64 ± 0.09 eV

reactant: C=CNC(C)Cl
product: C=C/N=C\C.Cl
reaction energy: 0.80 ± 0.02 eV
barrier: 1.03 ± 0.02 eV

reactant: C=CNC(C)Cl
product: C=CCl.CC=N
reaction energy: 0.93 ± 0.02 eV
barrier: 2.60 ± 0.02 eV

reactant: C=CNC(C)Cl
product: C/C=N/C(C)Cl
reaction energy: -0.24 ± 0.02 eV
barrier: 2.84 ± 0.02 eV

reactant: C=CNC(C)Cl
product: C=CNC=C.Cl
reaction energy: 0.83 ± 0.02 eV
barrier: 3.36 ± 0.02 eV

reactant: C[C@H](O)[C@@](C)(N)C(=O)C#CCl
product: C/C(N)=C(\O)C#CCl.CC=O
reaction energy: 0.93 ± 0.03 eV
barrier: 1.50 ± 0.03 eV

reactant: C[C@H](O)[C@@](C)(N)C(=O)C#CCl
product: CC(=N)C(C)O.O=C=C=CCl
reaction energy: 0.57 ± 0.03 eV
barrier: 2.05 ± 0.03 eV

reactant: C[C@H](O)[C@@](C)(N)C(=O)C#CCl
product: C[C@]1(N)C(=C=O)[C@H](Cl)C[C@@H]1O
reaction energy: -1.42 ± 0.03 eV
barrier: 2.89 ± 0.03 eV

reactant: C[C@H](O)[C@@](C)(N)C(=O)C#CCl
product: C=CC(C)(N)C(=O)C#CCl.O
reaction energy: 0.82 ± 0.03 eV
barrier: 3.12 ± 0.03 eV

reactant: CC(=S)[C@H](C)[C@@](C)(O)C=N
product: C=CC(C)(O)C=N.CC=S
reaction energy: 1.29 ± 0.03 eV
barrier: 3.34 ± 0.09 eV

reactant: CC(=S)[C@H](C)[C@@](C)(O)C=N
product: CC(=O)C=N.CCC(C)=S
reaction energy: 0.61 ± 0.03 eV
barrier: 3.72 ± 0.03 eV

reactant: CC(=S)[C@H](C)[C@@](C)(O)C=N
product: CC(=S)C(C)C(C)=C=N.O
reaction energy: 0.97 ± 0.03 eV
barrier: 3.81 ± 0.03 eV

reactant: CC(=S)[C@H](C)[C@@](C)(O)C=N
product: C.CC(=S)C(C)C(=O)C=N
reaction energy: 0.51 ± 0.03 eV
barrier: 4.14 ± 0.03 eV